Ring closure (ring of 6), calculated barrier and reaction energy (gas phase, electronic energies; closed-shell steps only)

(barrier, reaction energy; kJ/mol)
C#CCCC(=O)C[O-]>>[CH-]=C1CCC(=O)CO1  62 ± 1  25 ± 1
N#Cc1ccc(CC(=O)C[O-])cc1>>N#CC1=CC2OCC(=O)CC2=C[CH-]1  59 ± 4  54 ± 4
C#CCCC(=O)[C@H]([O-])[C@H]1CO1>>[CH-]=C1CCC(=O)[C@@H]([C@H]2CO2)O1  71 ± 2  47 ± 2
C#CSC#C/C(C)=N\C=N>>C#CSC1=C=C(C)N=CN1  96 ± 3  -35 ± 3
CC(=O)C([O-])c1ccc(C)cc1>>CC(=O)C1OC2(C)C=C[C-]1C=C2  363 ± 2  310 ± 2
Nc1ccc(C([O-])C(=O)Cc2ccc(Cl)cc2)cc1>>NC12C=C[C-](C=C1)C(C(=O)Cc1ccc(Cl)cc1)O2  351 ± 6  284 ± 6